Calculated reactions and barriers (electronic energies, gas phase; relative to separate molecules; products apart, ions in contact; closed-shell steps only)

O=[P:2](O)([CH2:1]C=[CH2:4])[OH:3]>>C(=[CH2:1])[CH3:4].O=[P:2](O)=[O:3]
broken C1–P2, O3–H5; formed C4–H5
ΔE = 1.81 ± 0.02 eV, Ea = 1.72 ± 0.02 eV

C=CCP(=O)([OH:1])[OH:2]>>C=CCP(=O)([O-:1])[OH2+:2]
broken O1–H3; formed O2–H3
ΔE = 1.37 ± 0.02 eV, Ea = 1.97 ± 0.02 eV

O[P:1](O)(CC=[CH2:3])=[O:2]>>O[P:1]1(O)([OH:2])CC=[CH:3]1
broken C3–H4; formed P1–C3, O2–H4
ΔE = 1.86 ± 0.02 eV, Ea = 2.70 ± 0.02 eV

C=C[CH2:1]P(O)(O)=[O:2]>>C=C[CH:1]=P(O)(O)[OH:2]
broken C1–H3; formed O2–H3
ΔE = 1.66 ± 0.02 eV, Ea = 2.74 ± 0.02 eV

O[P:1](O)(C[CH:3]=[CH2:4])=[O:2]>>O[P:1]12(O)C[CH:3]1[CH2:4][O:2]2
formed P1–C3, O2–C4
ΔE = 2.63 ± 0.02 eV, Ea = 2.90 ± 0.02 eV

OP(O)([CH2:1][CH:3]=[CH2:4])=[O:2]>>OP1(O)=[CH:1][CH2:3][CH2:4][O:2]1
broken C1–H5; formed O2–C4, C3–H5
ΔE = 1.69 ± 0.02 eV, Ea = 5.06 ± 0.02 eV

* * *

N[CH2:4][CH:2](CC[O-:1])[Cl:3]>>N/[CH:4]=[CH:2]/CC[OH:1].[Cl-:3]
broken C2–Cl3, C4–H5; formed O1–H5
ΔE = -1.74 ± 0.02 eV, Ea = 0.41 ± 0.02 eV

NC[CH:2](CC[O-:1])[Cl:3]>>NC[CH:2]1CC[O:1]1.[Cl-:3]
broken C2–Cl3; formed O1–C2
ΔE = -0.99 ± 0.02 eV, Ea = 0.47 ± 0.02 eV

NC[CH:3]([CH2:2][CH2:1][O-])[Cl:4]>>NC[CH:3]=[CH2:2].O=[CH2:1].[Cl-:4]
broken C1–C2, C3–Cl4
ΔE = -0.64 ± 0.02 eV, Ea = 0.67 ± 0.02 eV

NC[CH:2](Cl)CC[O-:1]>>NC[C-:2](Cl)CC[OH:1]
broken C2–H3; formed O1–H3
ΔE = 0.49 ± 0.02 eV, Ea = 0.69 ± 0.02 eV

NC[CH:3]([CH2:2]C[O-:1])[Cl:4]>>NC/[CH:3]=[CH:2]/C[OH:1].[Cl-:4]
broken C2–H5, C3–Cl4; formed O1–H5
ΔE = -1.55 ± 0.02 eV, Ea = 1.51 ± 0.02 eV

NC[CH:3]([CH2:2]C[O-:1])[Cl:4]>>NC/[CH:3]=[CH:2]\C[OH:1].[Cl-:4]
broken C2–H5, C3–Cl4; formed O1–H5
ΔE = -1.43 ± 0.02 eV, Ea = 1.75 ± 0.02 eV

* * *

C=C(C)/[CH:2]=[CH:3]\O.CC(F)[SH:1]>>C=C(C)[CH2:2][C@H:3](O)[S:1][C@H](C)F
broken S1–H4; formed S1–C3, H4–C2
ΔE = -0.86 ± 0.03 eV, Ea = 1.77 ± 0.03 eV

C=C(C)/[CH:2]=[CH:3]\O.CC(F)[SH:1]>>C=C(C)[CH2:2][C@@H:3](O)[S:1][C@H](C)F
broken S1–H4; formed S1–C3, H4–C2
ΔE = -0.81 ± 0.03 eV, Ea = 1.83 ± 0.03 eV

C[C:3](/C=C\O)=[CH2:2].C[CH:1](F)S>>C[C:1](F)(S)[C:3](C)(/C=C\O)[CH3:2]
broken C1–H4; formed C1–C3, H4–C2
ΔE = -0.82 ± 0.03 eV, Ea = 2.28 ± 0.09 eV

* * *

C=[C:1]=[N:2]CCCC(=[CH2:3])[NH:4]S>>C=[C:1]1[NH:2]CCC/C(=[N:4]/S)[CH2:3]1
broken N4–H5; formed C1–C3, N2–H5
ΔE = -1.24 ± 0.03 eV, Ea = 1.73 ± 0.03 eV

C=C=N[CH2:1][CH2:2][CH2:3]C(NS)=[CH2:4]>>C=C=N[CH:1]=[CH2:2].SNC(=[CH2:3])[CH3:4]
broken C1–H5, C2–C3; formed C4–H5
ΔE = 1.06 ± 0.03 eV, Ea = 2.30 ± 0.03 eV

C=C=NCCCC(=[CH2:1])[NH:2]S>>C=C=NCCC/C([CH3:1])=[N:2]\S
broken N2–H3; formed C1–H3
ΔE = -0.28 ± 0.03 eV, Ea = 2.61 ± 0.03 eV

* * *

CC(C)[C:1]1=CN[NH:2]C1>>CC(C)[CH:1]1C=[NH+][N-:2]C1
broken N2–H3; formed C1–H3
ΔE = 0.52 ± 0.02 eV, Ea = 2.28 ± 0.02 eV

CC(C)C1=C[NH:1][NH:2]C1>>CC(C)C1=C[N-:1][NH2+:2]C1
broken N1–H3; formed N2–H3
ΔE = 1.20 ± 0.02 eV, Ea = 2.42 ± 0.03 eV

CC(C)C1=C[NH:1]N[CH2:2]1>>CC(C)C1=C[NH2+:1]N[CH-:2]1
broken C2–H3; formed N1–H3
ΔE = 2.46 ± 0.02 eV, Ea = 3.11 ± 0.02 eV

* * *

CSC1=[CH:1]CC([SH:2])C1>>C/[S+]=C1\CC([S-:2])C[CH2:1]1
broken S2–H3; formed C1–H3
ΔE = 1.93 ± 0.09 eV, Ea = 2.13 ± 0.09 eV

CS[C:1]1=[CH:2]CC([SH:3])C1>>CS[C@:1]12C[C@H](C[CH2:2]1)[S:3]2
broken S3–H4; formed C1–S3, C2–H4
ΔE = 0.27 ± 0.02 eV, Ea = 2.22 ± 0.09 eV

CSC1=C[CH2:1][CH:2]([SH:3])C1>>CSC1=C[CH:1]=[CH:2]C1.[SH2:3]
broken C1–H4, C2–S3; formed S3–H4
ΔE = 0.73 ± 0.02 eV, Ea = 2.95 ± 0.02 eV

CSC1=C[CH2:1][CH:2]([SH:3])C1>>CS/C(=C/[CH3:1])C[CH:2]=[S:3]
broken C1–C2, S3–H4; formed C1–H4
ΔE = 0.73 ± 0.02 eV, Ea = 3.37 ± 0.02 eV

CSC1=CC[CH:1]([SH:2])[CH2:3]1>>CS/C(=C/C[CH:1]=[S:2])[CH3:3]
broken C1–C3, S2–H4; formed C3–H4
ΔE = 0.80 ± 0.02 eV, Ea = 3.40 ± 0.02 eV

* * *

O=[P:1](CCF)([OH:2])[OH:3]>>O=[P:1](CCF)=[O:2].[OH2:3]
broken P1–O3, O2–H4; formed O3–H4
ΔE = 1.96 ± 0.02 eV, Ea = 2.14 ± 0.02 eV

OP(O)([CH2:1]CF)=[O:2]>>OP(O)(=[CH:1]CF)[OH:2]
broken C1–H3; formed O2–H3
ΔE = 1.67 ± 0.02 eV, Ea = 2.69 ± 0.02 eV

O=P(O)(O)[CH2:1][CH2:2][F:3]>>O=P(O)(O)[CH:1]=[CH2:2].[FH:3]
broken C1–H4, C2–F3; formed F3–H4
ΔE = 0.64 ± 0.02 eV, Ea = 2.70 ± 0.02 eV

O=[P:2](O)(O)[CH2:1][CH2:3][F:4]>>O=[P:2](O)(O)[F:4].[CH2:1]=[CH2:3]
broken C1–P2, C3–F4; formed P2–F4
ΔE = -0.16 ± 0.02 eV, Ea = 2.76 ± 0.02 eV

O=[P:2](O)([CH2:1]CF)[OH:3]>>FC[CH3:1].O=[P:2](O)=[O:3]
broken C1–P2, O3–H4; formed C1–H4
ΔE = 1.78 ± 0.02 eV, Ea = 2.95 ± 0.02 eV

O[P:1](O)(C[CH2:3]F)=[O:2]>>O[P:1]1(O)([OH:2])C[CH:3]1F
broken C3–H4; formed P1–C3, O2–H4
ΔE = 2.61 ± 0.02 eV, Ea = 3.06 ± 0.02 eV

* * *

B[C@:1](C)([SiH3:2])[C@:3](C)(N)[OH:4]>>B/[C:1](C)=[C:3](\C)N.[SiH3:2][OH:4]
broken C1–Si2, C3–O4; formed Si2–O4
ΔE = -0.72 ± 0.03 eV, Ea = 0.95 ± 0.02 eV

B[C@](C)([SiH3])[C@:1](C)([NH2:2])[OH:3]>>BC(C)([SiH3])[C:1](C)=[O:3].[NH3:2]
broken C1–N2, O3–H4; formed N2–H4
ΔE = 0.20 ± 0.03 eV, Ea = 1.71 ± 0.02 eV

B[C@](C)([SiH3])[C@:1](C)([NH2:2])[OH:3]>>BC(C)([SiH3])[C:1](C)=[NH:2].[OH2:3]
broken C1–O3, N2–H4; formed O3–H4
ΔE = 0.44 ± 0.02 eV, Ea = 2.43 ± 0.03 eV